Calculated start, saddle point and product (electronic energies, gas phase; ±0.05 eV)

N#Cc1ccc(-c2cc(=O)cco2)cc1 → C#Cc1ccc(C#N)cc1.O=C=CC=O (retro-[4+2] cycloaddition)

Start (Å)
O 3.0 -3.3 0.3
C 1.9 -2.9 0.3
C 1.5 -1.5 0.1
C 0.3 -1.0 0.1
O -0.8 -1.8 0.5
C -0.5 -3.1 0.7
C 0.7 -3.7 0.7
C -0.2 0.4 -0.1
C -1.4 0.8 0.5
C -1.8 2.1 0.3
C -1.0 3.0 -0.5
C -1.4 4.3 -0.7
N -1.7 5.4 -0.9
C 0.2 2.5 -1.1
C 0.6 1.2 -0.9
H 2.3 -0.8 -0.2
H -1.4 -3.7 1.0
H 0.8 -4.7 0.9
H -2.0 0.2 1.1
H -2.7 2.5 0.7
H 0.8 3.2 -1.7
H 1.5 0.8 -1.4

Saddle point (Å), 3.39 eV above the start
O 2.6 -3.3 -0.3
C 1.6 -3.1 0.1
C 1.7 -1.4 0.9
C 0.9 -0.6 0.6
O -1.1 -1.9 0.4
C -0.9 -3.0 0.7
C 0.4 -3.7 0.4
C 0.2 0.6 0.1
C -1.0 1.0 0.6
C -1.6 2.1 0.2
C -1.0 2.9 -0.8
C -1.6 4.2 -1.2
N -2.0 5.2 -1.5
C 0.3 2.6 -1.3
C 0.9 1.4 -0.9
H 2.6 -1.6 1.5
H -1.7 -3.7 1.1
H 0.4 -4.8 0.5
H -1.6 0.3 1.3
H -2.6 2.4 0.5
H 0.8 3.2 -2.0
H 1.8 1.1 -1.2

Product (Å), 2.32 eV from the start
O 0.0 -2.2 -1.3
C -0.3 -2.9 -0.5
C 2.0 -1.2 1.6
C 1.5 -0.3 1.0
O -2.0 -1.8 1.5
C -1.6 -3.0 1.6
C -0.8 -3.6 0.6
C 0.9 0.7 0.2
C -0.5 0.9 0.3
C -1.1 1.9 -0.5
C -0.3 2.7 -1.3
C -0.9 3.7 -2.1
N -1.4 4.6 -2.7
C 1.1 2.5 -1.3
C 1.6 1.5 -0.6
H 2.4 -2.0 2.2
H -2.0 -3.7 2.4
H -0.5 -4.7 0.6
H -1.1 0.2 0.9
H -2.2 2.0 -0.4
H 1.7 3.2 -1.9
H 2.7 1.4 -0.6

Changing bonds at start, saddle and product (Å; atoms numbered as listed): C2–C3 1.46, 1.86, 3.52; C4–O5 1.36, 2.38, 3.79